Loss of acetylene, calculated barrier (gas phase, electronic energies; closed-shell steps only; from a machine-learned potential, ±0.6 kcal/mol)

(barrier; kcal/mol)
C#C[C@]1(N=C)N=N[C@@H](O)O1 → C#C.C=Nc1nnc(O)o1: 54
C=CC(C)(CC)C(=S)C(C)C → C#C.CC/C(C)=C(/S)C(C)C: 65
C=CC(C)C#CC(C)C → C#C.CC=C=CC(C)C: 71
C=CC/C=C/CBr → C#C.C=CCCBr: 73
C=CONCCCP → C#C.ONCCCP: 82
C#C[C@](N)(F)[C@H](N)NC → C#C.CNC(N)C(=N)F: 83